Calculated start, saddle point and product (gas phase, no zero-point energy; machine-learned potential, ±0.03 eV)

CCN(C)CC1CCC1 → C=C.CNCC1CCC1 (loss of ethylene)

26
reactant, positions in Å
C -0.29 2.57 -2.05
C 0.12 1.42 -1.15
N -0.83 0.32 -1.20
C -2.09 0.66 -0.57
C -0.28 -0.93 -0.69
C 0.06 -1.01 0.79
C 0.65 -2.34 1.30
C 1.54 -1.53 2.27
C 1.32 -0.30 1.36
H 0.50 3.33 -2.07
H -0.44 2.21 -3.07
H -1.20 3.05 -1.72
H 0.25 1.80 -0.12
H 1.08 1.03 -1.47
H -2.59 1.44 -1.13
H -1.98 1.00 0.47
H -2.74 -0.22 -0.57
H -1.00 -1.72 -0.91
H 0.63 -1.15 -1.26
H -0.81 -0.75 1.40
H -0.02 -3.08 1.72
H 1.26 -2.81 0.52
H 1.05 -1.40 3.23
H 2.56 -1.87 2.43
H 2.10 -0.24 0.59
H 1.20 0.67 1.82

26
transition state, 2.89 eV above the reactant
C -0.23 2.50 -2.15
C 0.06 1.80 -0.86
N -0.84 0.55 -1.01
C -2.16 0.77 -0.41
C -0.25 -0.76 -0.74
C 0.10 -1.02 0.71
C 0.73 -2.40 1.05
C 1.59 -1.68 2.11
C 1.35 -0.36 1.35
H 0.67 2.73 -2.73
H -0.90 0.93 -2.10
H -0.86 3.38 -2.06
H -0.22 2.29 0.08
H 1.08 1.43 -0.78
H -2.56 1.69 -0.84
H -2.09 0.87 0.67
H -2.82 -0.07 -0.67
H -0.95 -1.52 -1.09
H 0.65 -0.84 -1.36
H -0.77 -0.87 1.35
H 0.07 -3.20 1.37
H 1.35 -2.75 0.22
H 1.10 -1.67 3.08
H 2.62 -2.01 2.24
H 2.12 -0.20 0.59
H 1.21 0.56 1.92

26
product, 0.86 eV relative to the reactant
C 0.79 4.23 -1.69
C 0.63 3.08 -1.03
N -0.95 0.01 -1.06
C -2.25 0.39 -0.53
C -0.56 -1.35 -0.73
C -0.16 -1.47 0.73
C 0.60 -2.75 1.17
C 1.47 -1.85 2.08
C 1.04 -0.64 1.22
H 1.56 4.35 -2.44
H -0.96 0.12 -2.06
H 0.14 5.07 -1.52
H -0.14 2.95 -0.29
H 1.27 2.23 -1.21
H -2.54 1.36 -0.93
H -2.19 0.48 0.56
H -3.04 -0.34 -0.76
H -1.35 -2.08 -0.95
H 0.31 -1.61 -1.34
H -1.02 -1.31 1.38
H 0.03 -3.55 1.63
H 1.18 -3.15 0.35
H 1.05 -1.79 3.08
H 2.53 -2.08 2.15
H 1.74 -0.47 0.40
H 0.84 0.30 1.72

Changing bonds at start, saddle and product (Å; atoms numbered as listed): C1–H11 1.09, 1.70, 4.48; C2–N3 1.46, 1.55, 3.46; N3–H11 2.69, 1.16, 1.01